Easiest reactions found, calculated (electronic energies, gas phase; reactants and products apart; from a machine-learned potential)

Reactant: CB1CC=CC1.Cc1cssc1=N
Product: CB1C=C[C@@H]([C@H]2SSC(=N)[C@@H]2C)C1
Reaction energy: -88 ± 4 kJ/mol
Barrier: 143 ± 4 kJ/mol

Reactant: CB1CC=CC1.Cc1cssc1=N
Product: CB1C=C[C@@H]([C@@]2(C)CSSC2=N)C1
Reaction energy: -86 ± 4 kJ/mol
Barrier: 151 ± 4 kJ/mol

Reactant: CB1CC=CC1.Cc1cssc1=N
Product: C=C1C(=N)SS[C@@H]1[C@@H]1CCB(C)C1
Reaction energy: -55 ± 4 kJ/mol
Barrier: 167 ± 4 kJ/mol

Reactant: CB1CC=CC1.Cc1cssc1=N
Product: CB1C[C@@H]2[C@@H]3SSC(=C3C)N[C@@H]2C1
Reaction energy: 130 ± 4 kJ/mol
Barrier: 232 ± 4 kJ/mol

Reactant: C#CC(Br)=C=O.O=C[C@@]12C[C@@H]1N2
Product: O=C1O[C@@H]([C@@]23C[C@@H]2N3)C=C=C1Br
Reaction energy: -74 ± 4 kJ/mol
Barrier: 94 ± 4 kJ/mol

Reactant: C#CC(Br)=C=O.O=C[C@@]12C[C@@H]1N2
Product: O=C1C(Br)=C=CO[C@@H]1[C@@]12C[C@@H]1N2
Reaction energy: -20 ± 4 kJ/mol
Barrier: 154 ± 4 kJ/mol

Reactant: C#CC(Br)=C=O.O=C[C@@]12C[C@@H]1N2
Product: C=C=C(Br)C(=O)O[C][C@@]12C[C@@H]1N2
Reaction energy: 65 ± 4 kJ/mol
Barrier: 190 ± 4 kJ/mol

Reactant: C#CC(Br)=C=O.O=C[C@@]12C[C@@H]1N2
Product: C=C=C(Br)C(=O)[C@]12C[C@@]1(C=O)N2
Reaction energy: -150 ± 4 kJ/mol
Barrier: 199 ± 4 kJ/mol

Reactant: COC(=S)/C=C(\C)N=C1C=C1
Product: C=C(/C=C(\S)OC)N=C1C=C1
Reaction energy: 79 ± 3 kJ/mol
Barrier: 145 ± 3 kJ/mol

Reactant: COC(=S)/C=C(\C)N=C1C=C1
Product: COC(=S)[C@@H]1C(C)=NC2=C[C@H]21
Reaction energy: 30 ± 3 kJ/mol
Barrier: 172 ± 3 kJ/mol

Reactant: COC(=S)/C=C(\C)N=C1C=C1
Product: COC(=S)C/C(C)=N\C1=C=C1
Reaction energy: 78 ± 3 kJ/mol
Barrier: 220 ± 3 kJ/mol

Reactant: COC(=S)/C=C(\C)N=C1C=C1
Product: C#C/C=N\C(C)=C\C(=S)OC
Reaction energy: -62 ± 3 kJ/mol
Barrier: 270 ± 3 kJ/mol

Reactant: COC(=S)/C=C(\C)N=C1C=C1
Product: COC(=S)C=C=NC1=CC1C
Reaction energy: 43 ± 3 kJ/mol
Barrier: 385 ± 3 kJ/mol

Reactant: OC#CC1=C=COC(O)C1
Product: O=C=C=C1C=COC(O)C1
Reaction energy: -263 ± 2 kJ/mol
Barrier: 138 ± 2 kJ/mol

Reactant: OC#CC1=C=COC(O)C1
Product: C=CO.O=CC#CC#CO
Reaction energy: 28 ± 2 kJ/mol
Barrier: 147 ± 2 kJ/mol

Reactant: OC#CC1=C=COC(O)C1
Product: O=CCC(=C=CO)C#CO
Reaction energy: -58 ± 2 kJ/mol
Barrier: 181 ± 2 kJ/mol